O=C=CCO with 8 partners: lowest computed barriers found (gas phase, no zero-point energy; reactants and products apart)

| partner | products | barrier (kcal/mol) | reaction energy (kcal/mol) |
|---|---|---|---|
| formic acid | O=CO/C(O)=C/CO | 10.4 ± 0.3 | -8.7 ± 0.3 |
| hydroxyborane | BC(CO)C(=O)O | 12.2 ± 0.5 | -4.7 ± 0.5 |
| methylamine | CN.OC1=CCO1 | 17.8 ± 0.5 | 16.6 ± 0.5 |
| phosphaethene | C=CC(=O)CPO | 21.1 ± 0.6 | -52.6 ± 0.5 |
| boron trifluoride | C=CC(=[OH+])O[B-](F)(F)F | 30.8 ± 0.6 | -40.2 ± 0.6 |
| hydrazine | NNC(=O)CCO | 35.3 ± 0.5 | -44.6 ± 0.5 |
| aniline | N=C1C=CC=CC1C(=O)CCO | 37.2 ± 0.8 | -2.5 ± 0.8 |
| imidazole | O=C(CCO)n1ccnc1 | 38.5 ± 0.7 | -32.5 ± 0.7 |